Computed barriers and reaction energies (gas phase, no zero-point energy; reactants and products apart; ±2 kJ/mol)

O[C:1](C1CO1)=[O:2].O[NH2:3]>>O[C:1](C1CO1)([OH:2])[NH:3]O
broken N3–H4; formed C1–N3, O2–H4
barrier 129 kJ/mol   ΔE = -14 kJ/mol

O=[C:1](C1CO1)[OH:2].O[NH2:3]>>O=[C:1](C1CO1)[NH:3]O.[OH2:2]
broken C1–O2, N3–H4; formed C1–N3, O2–H4
barrier 160 kJ/mol   ΔE = -16 kJ/mol

N[OH:3].O[C:1](C1CO1)=[O:2]>>N[O:3][C:1](O)(C1CO1)[OH:2]
broken O3–H4; formed C1–O3, O2–H4
barrier 169 kJ/mol   ΔE = -23 kJ/mol

NO.O=[C:2]([CH:1]1CO1)[OH:3]>>C1O[CH2:1]1.NO.O=[C:2]=[O:3]
broken C1–C2, O3–H4; formed C1–H4
barrier 207 kJ/mol   ΔE = -21 kJ/mol